Easiest reactions found, calculated (electronic energies, gas phase; products apart; closed-shell steps only; from a machine-learned potential, ±0.02 eV)

Reactions of N#CC(F)N1CCC1
* C#N.F/C=[N+]1/[CH-]CC1, energy change 2.70 eV; barrier 2.79 eV
* N#C/C=N/CCCF, energy change -0.42 eV; barrier 3.21 eV
* N=C1[C@H](F)N2CC[C@H]12, energy change 1.02 eV; barrier 4.54 eV